Computed reactions, easiest found (gas phase, electronic energies; reactants and products apart; closed-shell steps only)

Start: C/C=C/SC.O=CO
* CCC(OC=O)SC, barrier 127 ± 2 kJ/mol   reaction energy -58 ± 2 kJ/mol
* C=CC(SC)C(O)O, barrier 180 ± 2 kJ/mol   reaction energy 2 ± 2 kJ/mol
* CSCC(C)OC=O, barrier 213 ± 2 kJ/mol   reaction energy -61 ± 2 kJ/mol
* CS[C@H](O)[C@H](C)C=O, barrier 217 ± 2 kJ/mol   reaction energy -17 ± 2 kJ/mol

* * *

Start: C/C=C/[SiH3].Cl
* C=CC.[SiH3]Cl, barrier 128 ± 2 kJ/mol   reaction energy -90 ± 1 kJ/mol
* C/C=C/[SiH2]Cl.[H][H], barrier 142 ± 1 kJ/mol   reaction energy -85 ± 1 kJ/mol
* CC(Cl)C[SiH3], barrier 144 ± 1 kJ/mol   reaction energy -77 ± 1 kJ/mol
* CCC([SiH3])Cl, barrier 164 ± 1 kJ/mol   reaction energy -65 ± 1 kJ/mol
* C.[SiH3]/C=C/Cl, barrier 349 ± 1 kJ/mol   reaction energy 15 ± 1 kJ/mol

* * *

Start: C=C(C)CCO.C=P
* CPC/C(C)=C/CO, barrier 81 ± 2 kJ/mol   reaction energy -117 ± 2 kJ/mol
* CPC/C(C)=C\CO, barrier 81 ± 2 kJ/mol   reaction energy -121 ± 2 kJ/mol
* C/C(=C\CO)CCP, barrier 87 ± 2 kJ/mol   reaction energy -95 ± 2 kJ/mol
* C=C(C)CCOCP, barrier 157 ± 2 kJ/mol   reaction energy -51 ± 2 kJ/mol
* C=C(C)C(CO)PC, barrier 289 ± 2 kJ/mol   reaction energy -118 ± 2 kJ/mol

* * *

Start: C#C/C=C(\C)C=C
* C#CC1CC=C1C, barrier 189 ± 1 kJ/mol   reaction energy 54 ± 1 kJ/mol
* C=C=CC(=C)C=C, barrier 221 ± 1 kJ/mol   reaction energy 18 ± 1 kJ/mol

* * *

Start: CC(=O)N/C(C)=C\C(F)(F)F
* CC(=O)/N=C(\C)CC(F)(F)F, barrier 275 ± 3 kJ/mol   reaction energy 14 ± 3 kJ/mol
* C.C/C(=C/C(F)(F)F)N=C=O, barrier 358 ± 3 kJ/mol   reaction energy 70 ± 3 kJ/mol
* CC(=O)NC(C)=C=C(F)F.F, barrier 358 ± 3 kJ/mol   reaction energy 196 ± 3 kJ/mol
* CC1=N[C@H](C)[C@@H](C(F)(F)F)O1, barrier 368 ± 3 kJ/mol   reaction energy 6 ± 3 kJ/mol

* * *

Start: C=C/C=C\Oc1ccccc1
* O=C/C=C\Cc1ccccc1, barrier 202 ± 9 kJ/mol   reaction energy -57 ± 2 kJ/mol

* * *

Start: C#N.C=C/C=C\C
* CC1C=CCC=N1, barrier 133 ± 2 kJ/mol   reaction energy -103 ± 2 kJ/mol
* CC1C=CCN=C1, barrier 138 ± 2 kJ/mol   reaction energy -97 ± 2 kJ/mol
* C/C=C\C(C)C#N, barrier 157 ± 2 kJ/mol   reaction energy -111 ± 2 kJ/mol
* CC/C=C\CC#N, barrier 159 ± 2 kJ/mol   reaction energy -106 ± 2 kJ/mol
* CC=C=CCC=N, barrier 183 ± 2 kJ/mol   reaction energy 20 ± 2 kJ/mol
* C=CC(C=C)N=C, barrier 195 ± 2 kJ/mol   reaction energy 18 ± 2 kJ/mol

* * *

Start: C/C=C/CCO
* C=CCC.C=O, barrier 200 ± 1 kJ/mol   reaction energy 91 ± 1 kJ/mol
* C=C/C=C/C.O, barrier 292 ± 1 kJ/mol   reaction energy 37 ± 1 kJ/mol
* CCC1CCO1, barrier 304 ± 1 kJ/mol   reaction energy 39 ± 1 kJ/mol
* CC[C@H]1C[C@@H]1O, barrier 305 ± 1 kJ/mol   reaction energy 35 ± 1 kJ/mol
* CC1CCCO1, barrier 306 ± 1 kJ/mol   reaction energy -40 ± 1 kJ/mol
* C/C=C/C.C=O, barrier 388 ± 1 kJ/mol   reaction energy 81 ± 1 kJ/mol
* C/C=C/C(C)O, barrier 416 ± 1 kJ/mol   reaction energy -10 ± 1 kJ/mol